Computed activation energies (gas phase, no zero-point energy; relative to separate molecules; closed-shell steps only; machine-learned potential)

CCCON(C)CS
* CCCO[NH+](C)C[S-], Ea = 31.4 ± 0.6 kcal/mol
* C/N=C/S.CCCO, Ea = 58.5 ± 0.6 kcal/mol
* C=NCS.CCCO, Ea = 59.0 ± 0.6 kcal/mol
* CCCOCN(C)S, Ea = 60.0 ± 0.7 kcal/mol
* C=S.CCCONC, Ea = 84.9 ± 0.6 kcal/mol


CC(=O)C(=O)C(C)(F)CC=O
* C[C@]1(F)C=CO[C@](C)(O)C1=O, Ea = 36.1 ± 0.8 kcal/mol
* CC(=O)[C@]1(O)OC=C[C@@]1(C)F, Ea = 45.5 ± 0.8 kcal/mol
* CC(=O)C(=O)/C(C)=C\C=O.F, Ea = 57.6 ± 0.8 kcal/mol
* C=C(CC=O)C(=O)C(C)=O.F, Ea = 63.7 ± 0.8 kcal/mol
* CC(=O)C(=O)C(C)(F)/C=C\O, Ea = 74.3 ± 0.8 kcal/mol
* C=C(O)C(=O)C(C)(F)CC=O, Ea = 75.2 ± 0.8 kcal/mol
* C/C(O)=C1\OC(=O)CC1(C)F, Ea = 98.5 ± 2.2 kcal/mol


CC(C)(S)/C=C\NCCO
* CC(C)=C/C=N/CCO.S, Ea = 31.8 ± 0.7 kcal/mol
* CC(C)(S)C/C=N/CCO, Ea = 39.9 ± 0.7 kcal/mol
* CC(C)(S)CC1NCCO1, Ea = 53.6 ± 0.7 kcal/mol
* C=CN/C=C\C(C)(C)S.O, Ea = 73.8 ± 0.7 kcal/mol
* C=O.CN/C=C\C(C)(C)S, Ea = 101.3 ± 0.7 kcal/mol


CCC(Cl)CN=C=O
* CC/C=C/N=C=O.Cl, Ea = 59.4 ± 0.6 kcal/mol
* C/C=C/CN=C=O.Cl, Ea = 60.4 ± 0.6 kcal/mol
* CCC(CCl)N=C=O, Ea = 64.5 ± 0.6 kcal/mol
* C=C(Cl)CC.N#CO, Ea = 66.2 ± 0.6 kcal/mol
* C/C=C\Cl.C=NC=O, Ea = 76.7 ± 0.6 kcal/mol
* C/C=C/Cl.C=NC=O, Ea = 76.7 ± 0.6 kcal/mol
* C=C(Cl)CC.N=C=O, Ea = 79.0 ± 0.6 kcal/mol
* C[C@H]1C(O)=NC[C@@H]1Cl, Ea = 82.7 ± 0.6 kcal/mol
* C[C@H]1C(=O)NC[C@@H]1Cl, Ea = 90.8 ± 0.6 kcal/mol
* C[C@H]1C(=O)NC[C@H]1Cl, Ea = 91.7 ± 0.6 kcal/mol


BC(=C)C(C)F.ClCSCCl
* CC(F)C(C)[BH-](Cl)/C=[S+]\CCl, Ea = 52.9 ± 0.8 kcal/mol
* B[C@H](C[C@@H](Cl)SCCl)[C@@H](C)F, Ea = 68.2 ± 0.8 kcal/mol


C/C=N/S.O/C(Cl)=C1\CS1
* C/C=N/[SH+]C/C([S-])=C(\O)Cl, Ea = 23.1 ± 2.1 kcal/mol
* C=CN(S)[C@]1([C@H](O)Cl)CS1, Ea = 41.0 ± 0.8 kcal/mol


C[BH-](/C(C)=C\S)[O+]1CP(C)C1O
* C[BH-]([OH+]CP(C)C=O)/C(C)=C\S, Ea = 36.6 ± 0.8 kcal/mol
* CB(OCP(C)CO)/C(C)=C\S, Ea = 37.9 ± 0.8 kcal/mol
* C=PC.C[BH-](OC=[OH+])/C(C)=C\S, Ea = 47.3 ± 0.9 kcal/mol
* CB/C(C)=C\S.CPCOC=O, Ea = 58.8 ± 0.8 kcal/mol


C=C(N)CC(CO)ON
* C[C@]1(N)C[C@@H](ON)CO1, Ea = 43.2 ± 0.6 kcal/mol
* CC(=N)CC(CO)ON, Ea = 63.3 ± 0.6 kcal/mol
* C=C(N)/C=C/CO.NO, Ea = 69.0 ± 0.6 kcal/mol
* C[C@]1(N)C[C@@H](ON)[C@@H]1O, Ea = 71.2 ± 2.1 kcal/mol
* C=C(N)CC(=C)ON.O, Ea = 77.2 ± 0.6 kcal/mol
* NO[C@H]1COC[C@H](N)C1, Ea = 82.2 ± 0.6 kcal/mol